Lowest calculated barriers found (gas phase, no zero-point energy; relative to separate molecules; products apart, ions in contact; closed-shell steps only)

**CNN1CC=N1.NCC1=CNO1**
* CNN1C=CN1[C@@H]1NO[C@H]1CN, ΔE = -19 ± 1 kcal/mol, Ea = 45 ± 1 kcal/mol

* * *

**CC(C)=N/C(=C/[SiH3])CF**
* C=C(C)/N=C(/CF)C[SiH3], ΔE = 1 ± 1 kcal/mol, Ea = 41 ± 1 kcal/mol
* C[C@@H]1C[C@H]([SiH3])C(CF)=N1, ΔE = -14 ± 1 kcal/mol, Ea = 75 ± 2 kcal/mol

* * *

**CC(Cl)/C(O)=C/N**
* C/C=C(\O)C=[NH2+].[Cl-], ΔE = 15 ± 1 kcal/mol, Ea = 20 ± 1 kcal/mol
* CC(Cl)C(=O)C=N.[H][H], ΔE = 28 ± 1 kcal/mol, Ea = 75 ± 1 kcal/mol
* C=CC(O)(Cl)CN, ΔE = 4 ± 1 kcal/mol, Ea = 82 ± 1 kcal/mol
* CC(Cl)=C=CN.O, ΔE = 31 ± 1 kcal/mol, Ea = 87 ± 1 kcal/mol
* C/C(Cl)=C(/O)C=N.[H][H], ΔE = 32 ± 1 kcal/mol, Ea = 96 ± 1 kcal/mol